Calculated reactions, lowest barriers found (electronic energies, gas phase; reactants and products apart; closed-shell steps only; machine-learned potential)

{
 "reactant": "O=CC1(Cl)CC=C1CCCl",
 "reactions_kj_mol": [
  {
   "product": "C=C/C(CCCl)=C(/Cl)C=O",
   "barrier": 107,
   "reaction_energy": -31,
   "error": 3,
   "type": "ring opening"
  },
  {
   "product": "C=CC1=CCC1(Cl)C=O.Cl",
   "barrier": 255,
   "reaction_energy": 65,
   "error": 3,
   "type": "loss of hydrogen chloride"
  },
  {
   "product": "Cl.O=CC1=C(CCCl)C=C1",
   "barrier": 276,
   "reaction_energy": 201,
   "error": 3,
   "type": "loss of hydrogen chloride"
  },
  {
   "product": "ClCC[C@]12C=C[C@@]1(Cl)CO2",
   "barrier": 315,
   "reaction_energy": 82,
   "error": 3
  }
 ]
}

---

{
 "reactant": "C/C(=C/C=O)C([SiH3])CO",
 "reactions_kj_mol": [
  {
   "product": "CC(/C=C\\O[SiH3])=C\\CO",
   "barrier": 69,
   "reaction_energy": -49,
   "error": 3,
   "type": "[1,5] shift of a group"
  },
  {
   "product": "CC(/C=C\\O)=C(/[SiH3])CO",
   "barrier": 112,
   "reaction_energy": 38,
   "error": 3,
   "type": "[1,5] hydrogen shift"
  },
  {
   "product": "C/C(=C\\[SiH3])CC=O.C=O",
   "barrier": 187,
   "reaction_energy": 92,
   "error": 3,
   "type": "loss of formaldehyde"
  },
  {
   "product": "CC(/C=C\\OCO)=C\\[SiH3]",
   "barrier": 257,
   "reaction_energy": 56,
   "error": 3,
   "type": "[1,5] shift of a group"
  },
  {
   "product": "C[C@]1(CC=O)OC[C@@H]1[SiH3]",
   "barrier": 278,
   "reaction_energy": 40,
   "error": 3
  }
 ]
}

---

{
 "reactant": "CC/C(C)=C(\\C)C1CC1",
 "reactions_kj_mol": [
  {
   "product": "C=CC/C(C)=C(\\C)CC",
   "barrier": 258,
   "reaction_energy": -25,
   "error": 9
  },
  {
   "product": "C=C(CC)/C(C)=C/CC",
   "barrier": 269,
   "reaction_energy": -41,
   "error": 2
  },
  {
   "product": "C=C(C)/C(C)=C(\\C)CC",
   "barrier": 298,
   "reaction_energy": -38,
   "error": 9
  },
  {
   "product": "C.C=C(C)C(=C)C1CC1",
   "barrier": 329,
   "reaction_energy": 67,
   "error": 8,
   "type": "loss of methane"
  }
 ]
}

---

{
 "reactant": "N=C(P)C(O)=C1CCC1",
 "reactions_kj_mol": [
  {
   "product": "N/C(P)=C(/O)C1=CCC1",
   "barrier": 161,
   "reaction_energy": 31,
   "error": 3,
   "type": "[1,5] hydrogen shift"
  },
  {
   "product": "N/C(P)=C(/O)[C@@]12C[C@@H]1C2",
   "barrier": 314,
   "reaction_energy": 105,
   "error": 3
  },
  {
   "product": "NC(=P)C(O)=C1CCC1",
   "barrier": 322,
   "reaction_energy": -3,
   "error": 3,
   "type": "[1,3] hydrogen shift"
  }
 ]
}

---

{
 "reactant": "S/C=C1/CO1",
 "reactions_kj_mol": [
  {
   "product": "C=C(O)C=S",
   "barrier": 109,
   "reaction_energy": -140,
   "error": 9
  }
 ]
}

---

{
 "reactant": "C1C2SP12.NCCOC=O",
 "reactions_kj_mol": [
  {
   "product": "O=COCCNP1CC1S",
   "barrier": 116,
   "reaction_energy": -66,
   "error": 3
  }
 ]
}

---

{
 "reactant": "N=CC(N)C1=NCNO1",
 "reactions_kj_mol": [
  {
   "product": "N=CC(N)C(=O)/N=C\\N",
   "barrier": 208,
   "reaction_energy": -203,
   "error": 3
  },
  {
   "product": "N[C@H]1N[C@H]1C1=NCNO1",
   "barrier": 261,
   "reaction_energy": 49,
   "error": 3
  },
  {
   "product": "N=CC(N)C1=[NH+]C[N-]O1",
   "barrier": 302,
   "reaction_energy": 153,
   "error": 3,
   "type": "hydrogen shift"
  }
 ]
}

---

{
 "reactant": "C/N=C1/CCC(C)(C)C1",
 "reactions_kj_mol": [
  {
   "product": "CNC1=CCC(C)(C)C1",
   "barrier": 304,
   "reaction_energy": 8,
   "error": 3,
   "type": "[1,3] hydrogen shift"
  },
  {
   "product": "C.C/N=C1\\C=C(C)CC1",
   "barrier": 387,
   "reaction_energy": 61,
   "error": 9,
   "type": "loss of methane"
  },
  {
   "product": "C=C(C)C/C(CC)=N\\C",
   "barrier": 457,
   "reaction_energy": 75,
   "error": 3
  }
 ]
}

---

{
 "reactant": "OP1ON=COC1F",
 "reactions_kj_mol": [
  {
   "product": "OP(F)C1OC=NO1",
   "barrier": 182,
   "reaction_energy": -55,
   "error": 2
  },
  {
   "product": "[O-]P1[OH+]N=COC1F",
   "barrier": 188,
   "reaction_energy": 110,
   "error": 2,
   "type": "[1,3] hydrogen shift"
  },
  {
   "product": "C#[N+][O-].O=PC(O)F",
   "barrier": 246,
   "reaction_energy": 226,
   "error": 2
  },
  {
   "product": "N=C1OC(F)P(O)O1",
   "barrier": 305,
   "reaction_energy": -189,
   "error": 3
  }
 ]
}

---

{
 "reactant": "CC1(F)C=C=NC(OC#N)=N1",
 "reactions_kj_mol": [
  {
   "product": "C/C(F)=C/C#N.N#COC#N",
   "barrier": 120,
   "reaction_energy": -33,
   "error": 3,
   "type": "retro-[4+2] cycloaddition"
  },
  {
   "product": "Cc1cc(F)nc(OC#N)n1",
   "barrier": 206,
   "reaction_energy": -316,
   "error": 3,
   "type": "[1,5] shift of a group"
  },
  {
   "product": "CC1(F)C=C(N=C=O)N=C=N1",
   "barrier": 258,
   "reaction_energy": -158,
   "error": 3,
   "type": "[3,3] sigmatropic shift"
  },
  {
   "product": "CC1(F)C2=CN=C(OC#N)N21",
   "barrier": 280,
   "reaction_energy": -1,
   "error": 3
  },
  {
   "product": "CC1(F)C#CN=C(OC#N)N1",
   "barrier": 290,
   "reaction_energy": 66,
   "error": 3,
   "type": "[1,5] hydrogen shift"
  }
 ]
}

---

{
 "reactant": "C[C@H]1[C@H](C#N)CCN1N",
 "reactions_kj_mol": [
  {
   "product": "C[C@@H]1N=CC[C@H]1C#N.N",
   "barrier": 269,
   "reaction_energy": -53,
   "error": 9,
   "type": "loss of ammonia"
  }
 ]
}

---

{
 "reactant": "Brc1ccncn1.C1=CCNOC=1",
 "reactions_kj_mol": [
  {
   "product": "BrC1=N[C@H]2N=C[C@@H]1C1=CCNO[C@H]12",
   "barrier": 60,
   "reaction_energy": -189,
   "error": 4,
   "type": "[4+2] cycloaddition"
  }
 ]
}